Calculated relative energies of isomers, kJ/mol (gas phase, no zero-point energy; best shapes found)

CC1OCN(O)C1(C)C  0
CC1(C)CCOCN1O  7 ± 3
C=CC(C)(C)N(O)CO  59 ± 3

C/C=C/C#CC(C)(C)S  0
C=CC=C=CC(C)(C)S  0
CC(C)=C=C=CC(C)S  29 ± 3

C=CC(C)(C=O)C(=C)C  0
C=C1C[C@@H](C)[C@]1(C)C=O  1 ± 2
C=CC1(C)COCC1=C  8 ± 2
C[C@@]1(C=O)[C@H]2CC[C@]21C  28 ± 2
C=C[C@@]1(C)C(=C)C[C@H]1O  52 ± 2

C=C1CC(S)=CONC1(C)C  0
CC1(C)NO[C@@H]2C(=S)C[C@@]21C  1 ± 3
CC1(C)NO[C@]2(C=S)C[C@]12C  10 ± 3
CC1(C(C)(C)N=O)C=C(S)C1  75 ± 3

N=C(S)C(=C=O)C#CF  0
O=C=C(C#CF)/C=[NH+]/[S-]  80 ± 3
O=C=C(C#CF)C1NS1  97 ± 3

C/N=C/SC(=O)C(=O)O  0
C/N=C\SC(=O)C(=O)O  7 ± 3
C=NCSC(=O)C(=O)O  20 ± 3
CN1CSC(=O)C(=O)O1  150 ± 3